Easiest calculated reactions found for [SiH3]C1=CCC1, by partner (gas phase, no zero-point energy; relative to separate molecules; machine-learned potential, ±0.5 kcal/mol)

| partner | products | barrier (kcal/mol) | reaction energy (kcal/mol) |
|---|---|---|---|
| formaldehyde oxide | [SiH3][C@]12CC[C@H]1COO2 | -4.1 | -70.5 |
| isoprene | CC1=CC[C@H]2CC[C@@]2([SiH3])C1 | 20.4 | -43.8 |
| hydrogen bromide | [SiH3]C1(Br)CCC1 | 28.4 | -23.6 |
| acetic acid | CC(=O)O[C@H]1CC[C@@H]1[SiH3] | 30.5 | -19.5 |
| hydrogen chloride | [SiH3]C1(Cl)CCC1 | 33.3 | -21.1 |
| methanethiol | CSC1([SiH3])CCC1 | 41.3 | -25.5 |
| hydrogen sulfide | [SiH3]C1(S)CCC1 | 43.5 | -23.1 |
| imidazole | [SiH3]C1(C2C=NC=N2)CCC1 | 44.1 | -9.1 |